Computed reactions and barriers (electronic energies, gas phase; relative to the pair in contact; products in contact)

BrC[SiH3:1].C[C:2]#[O+:3]>>C/[CH:2]=[O+:3]/[SiH2:1]CBr
broken Si1-H4; formed Si1-O3, H4-C2
barrier 77 ± 2 kJ/mol, ΔE = -163 ± 2 kJ/mol

C[C:2]#[O+:3].[SiH3][CH2:1]Br>>C[C:2]([CH:1]([SiH3])Br)=[OH+:3]
broken C1-H4; formed C1-C2, H4-O3
barrier 217 ± 2 kJ/mol, ΔE = -75 ± 2 kJ/mol


Fc1ccc([CH2:1][Br:2])cc1.[OH3+:3]>>Fc1ccc([CH2+:1])cc1.[BrH:2].[OH2:3]
broken C1-Br2, O3-H4; formed Br2-H4
barrier 19 ± 3 kJ/mol, ΔE = 17 ± 3 kJ/mol


FC(F)[CH2:1][Br:2].[O-]C=[CH2:3]>>O=C[CH2:3][CH2:1]C(F)F.[Br-:2]
broken C1-Br2; formed C1-C3
barrier 56 ± 3 kJ/mol, ΔE = -203 ± 3 kJ/mol

C=C[O-:3].FC(F)[CH2:1][Br:2]>>C=C[O:3][CH2:1]C(F)F.[Br-:2]
broken C1-Br2; formed C1-O3
barrier 64 ± 3 kJ/mol, ΔE = -118 ± 3 kJ/mol

C=C[O-:4].F[CH:3](F)[CH2:1][Br:2]>>C=C[OH:4].F[C:3](F)=[CH2:1].[Br-:2]
broken C1-Br2, C3-H5; formed H5-O4
barrier 79 ± 2 kJ/mol, ΔE = -77 ± 3 kJ/mol

C=C[O-:3].F[CH:1](CBr)[F:2]>>C=C[O:3][CH:1](F)CBr.[F-:2]
broken C1-F2; formed C1-O3
barrier 147 ± 2 kJ/mol, ΔE = 1 ± 2 kJ/mol


FC(F)[CH2:1][Br:2].N#C[CH2-:3]>>N#C[CH2:3][CH2:1]C(F)F.[Br-:2]
broken C1-Br2; formed C1-C3
barrier 36 ± 3 kJ/mol, ΔE = -250 ± 3 kJ/mol

F[CH:3](F)[CH2:1][Br:2].N#C[CH2-:4]>>F[C:3](F)=[CH2:1].N#C[CH3:4].[Br-:2]
broken C1-Br2, C3-H5; formed H5-C4
barrier 63 ± 2 kJ/mol, ΔE = -141 ± 3 kJ/mol


Br[CH3:1].[OH-:2]>>Br[CH2-:1].[OH2:2]
broken C1-H3; formed H3-O2
barrier 14 ± 1 kJ/mol, ΔE = 3 ± 1 kJ/mol


C1C[CH:3]([CH2:1][Br:2])C1.[OH-:4]>>C1C[C:3](=[CH2:1])C1.[Br-:2].[OH2:4]
broken C1-Br2, C3-H5; formed H5-O4
barrier 9 ± 2 kJ/mol, ΔE = -181 ± 2 kJ/mol

C1CC([CH2:1][Br:2])C1.[OH-:3]>>C1CC([CH2:1][OH:3])C1.[Br-:2]
broken C1-Br2; formed C1-O3
barrier 13 ± 2 kJ/mol, ΔE = -202 ± 2 kJ/mol

Br[CH2:1]C1CCC1.[OH-:2]>>Br[CH-:1]C1CCC1.[OH2:2]
broken C1-H3; formed H3-O2
barrier 17 ± 2 kJ/mol, ΔE = 11 ± 2 kJ/mol

BrCC1C[CH2:1][CH2:2]1.[OH-:3]>>BrCC(C[CH2:1][O-:3])[CH3:2]
broken C1-C2, O3-H4; formed C1-O3, C2-H4
barrier 302 ± 2 kJ/mol, ΔE = -66 ± 2 kJ/mol


C=C[CH2:1][Br:2].[Cl-:3]>>C=C[CH2:1][Cl:3].[Br-:2]
broken C1-Br2; formed C1-Cl3
barrier 40 ± 2 kJ/mol, ΔE = -32 ± 2 kJ/mol

C=[CH:3][CH2:1][Br:2].[Cl-:4]>>C=[C:3]=[CH2:1].[Br-:2].[ClH:4]
broken C1-Br2, C3-H5; formed H5-Cl4
barrier 127 ± 2 kJ/mol, ΔE = 84 ± 2 kJ/mol


C=CC[CH2:1][Br:2].[Cl-:3]>>C=CC[CH2:1][Cl:3].[Br-:2]
broken C1-Br2; formed C1-Cl3
barrier 55 ± 2 kJ/mol, ΔE = -26 ± 2 kJ/mol

C=C[CH2:1][CH2:2][Br:3].[Cl-:4]>>C=C[CH:1]=[CH2:2].[Br-:3].[ClH:4]
broken C1-H5, C2-Br3; formed H5-Cl4
barrier 106 ± 2 kJ/mol, ΔE = 3 ± 2 kJ/mol

C=[CH:4][CH2:1][CH2:2][Br:3].[Cl-:5]>>C=[CH:4][Cl:5].[Br-:3].[CH2:1]=[CH2:2]
broken C1-C4, C2-Br3; formed C4-Cl5
barrier 287 ± 3 kJ/mol, ΔE = 82 ± 2 kJ/mol

Br[CH2:1][CH2:2]C=[CH2:3].[Cl-:4]>>Br[CH2-:1].C(=[CH2:2])[CH2:3][Cl:4]
broken C1-C2; formed C3-Cl4
barrier 338 ± 2 kJ/mol, ΔE = 300 ± 2 kJ/mol